Computed reactions and their energies (electronic energies, gas phase; reactants and products apart; from a machine-learned potential, ±0.8 kcal/mol)

C=CC=C.N#CCCC(=O)O

| product | reaction energy (kcal/mol) |
|---|---|
| C=CC(C)OC(=O)CCC#N | -14.0 |
| C/C=C\COC(=O)CCC#N | -12.1 |
| C/C=C\CC(C#N)CC(=O)O | -22.2 |


C=C1S[C@@H](C)N(C)N[C@@]1(C)F

| product | reaction energy (kcal/mol) |
|---|---|
| C=C1SC(C)N(C)N=C1C.F | +2.9 |
| C=C1NN(C)C(C)SC1=C.F | +16.9 |
| C=N[C@H](C)SC(=C)[C@@](C)(N)F | -9.8 |


C/C=C\C(C)N(N)CO

| product | reaction energy (kcal/mol) |
|---|---|
| C/C=C\C(C)NN.C=O | +21.0 |
| C/C=C\C(C)N([NH3+])[CH-]O | +72.5 |


C=CC(C)C=C.O=CC1=NOO1

| product | reaction energy (kcal/mol) |
|---|---|
| C=C/C(C)=C\CC(O)C1=NOO1 | -25.0 |